Isomers by computed energy, kcal/mol (gas phase, electronic energies; best shapes found)

CC1C/C1=C/C(=O)F < C=C1[C@H](C(=O)F)[C@H]1C < C=CC(=C)/C=C(/O)F < C#CC(C)/C=C(/O)F < C=C1/C(=C(\O)F)C1C
0.0, 1.7 ± 0.6, 7.6 ± 0.6, 24.2 ± 0.6, 34.1 ± 0.6

---

C/N=N/[C@](O)(CN)[C@@H](C)S < C=NN[C@](O)(CN)[C@@H](C)S < C/[NH+]=N/[C@](O)(CN)[C@@H](C)[S-]
0.0, 1.8 ± 0.7, 22.4 ± 0.8

---

CC(C)CC[SiH2]/N=C/N < CCC(C)(C)[SiH2]NC=N < CCC(C)(C)[SiH2]/N=C/N
0.0, 1.5 ± 0.6, 1.8 ± 0.6

---

O=C1CSC12OCCO2 < C1COC(=C2OCS2)O1 < C=[S+]C([O-])=C1OCCO1 < [CH-]1OC(C2OCCO2)=[S+]1
0.0, 32.5 ± 0.6, 38.7 ± 2.1, 56.0 ± 0.7